Calculated reactions (gas phase, no zero-point energy; relative to separate molecules; ±0.8 kcal/mol)

O/C=C\B(O)O.c1cc[nH]c1
  O=C[C@@H](B(O)O)[C@@H]1CC=CN1   activation energy 31.5 kcal/mol
  O=C[C@@H](B(O)O)[C@@H]1C=CNC1   activation energy 41.9 kcal/mol

* * *

CO/C=C/O.c1cc[nH]c1
  CO[C@@H](C=O)[C@H]1CC=CN1   activation energy 31.5 kcal/mol
  COC[C@@H](O)[C@H]1C=CN=C1   activation energy 48.0 kcal/mol

* * *

N/C=C\O.c1cc[nH]c1
  N[C@@H](C=O)[C@H]1CC=CN1   activation energy 33.5 kcal/mol
  N[C@@H](C=O)[C@H]1C=CNC1   activation energy 34.1 kcal/mol
  N[C@@H](C=O)[C@@H]1CC=CN1   activation energy 36.4 kcal/mol
  N[C@@H](CO)[C@H]1C=CN=C1   activation energy 39.0 kcal/mol
  N=C[C@@H](O)[C@H]1CC=CN1   activation energy 41.4 kcal/mol
  N=C[C@@H](O)[C@@H]1C=CNC1   activation energy 42.1 kcal/mol
  N/C=C\OC1C=CCN1   activation energy 51.8 kcal/mol

* * *

O/C=C/C(F)F.c1cc[nH]c1
  O=C[C@@H](C(F)F)[C@@H]1CC=CN1   activation energy 31.2 kcal/mol
  O=C[C@@H](C(F)F)[C@@H]1C=CNC1   activation energy 34.3 kcal/mol
  O=C[C@@H](C(F)F)[C@H]1C=CNC1   activation energy 34.5 kcal/mol
  FC(F)/C=C/OC1CC=CN1   activation energy 36.8 kcal/mol
  O[C@@H](CC(F)F)[C@H]1C=CN=C1   activation energy 49.8 kcal/mol

* * *

COC/C=C/O.c1cc[nH]c1
  COC[C@@H](C=O)[C@H]1C=CNC1   activation energy 34.2 kcal/mol
  COCC[C@@H](O)[C@H]1C=CN=C1   activation energy 47.9 kcal/mol
  COC/C=C/OC1C=CNC1   activation energy 51.6 kcal/mol
  COCC(CO)c1cc[nH]c1   activation energy 102.3 kcal/mol

* * *

CO/C=C\O.c1cc[nH]c1
  CO[C@@H](C=O)[C@H]1CC=CN1   activation energy 36.7 kcal/mol
  CO/C=C\OC1C=CNC1   activation energy 50.9 kcal/mol
  O/C=C\OCC1C=CCN1   activation energy 71.3 kcal/mol